Calculated relative energies of isomers, kcal/mol (electronic energies, gas phase; best shapes found; ±0.6 kcal/mol)

isomer,energy
NC(=C=O)C1CCCN1,0.0
CCC/N=C/C(N)=C=O,3.6
NC1=C(O)N2CCCC12,8.8

isomer,energy
C#CC(=S)C(C)(S)S,0.0
C#C[C@]1(S)S[C@@]1(C)S,1.7
C#C[C@]1(S)S[C@]1(C)S,2.5
CC1(S)SC=C=C1S,15.3

isomer,energy
N=CC=C=C=C=C=O,0.0
NC1=CC1=C=C=C=O,27.7
O=C=C=C=C1[C@@H]2N[C@H]12,50.7

isomer,energy
C=NC1=CC=CC1,0.0
C=NC1C=CC=C1,7.4
C1=C[C@H]2[C@H]3[C@@H]1CN32,30.6